Computed barriers and reaction energies (electronic energies, gas phase; relative to the pair in contact; from a machine-learned potential, ±3 kJ/mol)

C#C[c:1]1cc[c:2](F)cc1.[CH2:3]=[NH2+:4]>>C#C[C@@:1]12C=C[C@@:2](F)(C=C1)[NH2+:4][CH2:3]2
formed C1–C3, C2–N4
Ea = 90 kJ/mol, reaction energy 47 kJ/mol

C#C[c:1]1cc[c:2](F)cc1.[CH2:3]=[NH2+:4]>>C#C[C@@:1]12C=C[C@@:2](F)(C=C1)[CH2:3][NH2+:4]2
formed C1–N4, C2–C3
Ea = 94 kJ/mol, reaction energy 56 kJ/mol

C=[NH2+:3].Fc1ccc([C:1]#[CH:2])cc1>>C=[NH+:3]/[CH:2]=[CH:1]/c1ccc(F)cc1
broken N3–H4; formed C1–H4, C2–N3
Ea = 192 kJ/mol, reaction energy -142 kJ/mol

C=C(C)[C:1]#[CH:2].[CH2:3]=[NH2+:4]>>C=C(C)[C:1]1=[CH:2][CH2:3][NH2+:4]1
formed C1–N4, C2–C3
Ea = 30 kJ/mol, reaction energy -122 kJ/mol